Calculated reaction path (electronic energies, gas phase; ±0.8 kcal/mol)

C=C/C(C)=C(\C=C\C)C(=C)N → C=CC(=C)C(/C=C/C)=C(\C)N ([1,5] hydrogen shift)

Reactant (Å):
C -1.4 2.9 0.9
C -0.5 1.9 0.7
C -0.7 0.8 -0.3
C -1.8 1.1 -1.3
C 0.1 -0.2 -0.4
C 1.2 -0.6 0.6
C 1.1 -0.5 1.9
C 2.2 -0.9 2.8
C 0.0 -1.2 -1.5
C -0.9 -2.2 -1.6
N 1.1 -1.2 -2.4
H -2.3 3.0 0.4
H -1.1 3.6 1.6
H 0.4 1.8 1.2
H -2.8 1.0 -0.8
H -1.7 2.0 -1.8
H -1.8 0.3 -2.1
H 2.1 -0.9 0.1
H 0.1 -0.3 2.3
H 3.1 -1.2 2.3
H 1.9 -1.8 3.5
H 2.4 -0.1 3.5
H -0.9 -2.9 -2.4
H -1.7 -2.2 -0.8
H 1.4 -0.2 -2.6
H 1.0 -1.7 -3.2

Transition state (Å), 36 kcal/mol above it:
C -1.2 2.9 0.8
C -0.4 1.9 0.4
C -0.9 0.6 -0.2
C -2.1 0.6 -0.9
C 0.0 -0.4 -0.3
C 1.2 -0.6 0.6
C 1.1 -0.3 1.9
C 2.3 -0.4 2.9
C -0.0 -1.3 -1.5
C -1.1 -1.3 -2.3
N 1.2 -1.9 -1.9
H -2.3 2.8 0.8
H -0.8 3.8 1.2
H 0.6 2.0 0.6
H -2.8 -0.1 -0.7
H -2.5 1.6 -1.1
H -1.6 -0.0 -2.1
H 2.1 -1.0 0.2
H 0.2 0.1 2.3
H 3.2 -0.8 2.3
H 2.0 -1.1 3.7
H 2.6 0.5 3.3
H -0.9 -1.7 -3.3
H -2.1 -1.7 -1.9
H 2.0 -1.4 -1.8
H 1.1 -2.3 -2.8

Product (Å), at -1 kcal/mol:
C -1.0 3.0 0.7
C -0.4 2.0 0.0
C -0.9 0.7 -0.2
C -2.3 0.4 -0.2
C 0.1 -0.4 -0.4
C 1.1 -0.6 0.6
C 1.0 -0.1 1.9
C 2.1 -0.2 2.9
C 0.0 -1.2 -1.5
C -0.9 -1.0 -2.7
N 0.8 -2.4 -1.6
H -1.9 2.8 1.3
H -0.6 4.0 0.8
H 0.5 2.2 -0.5
H -2.6 -0.6 -0.3
H -3.0 1.2 -0.1
H -1.4 -0.1 -2.7
H 2.0 -1.0 0.3
H 0.1 0.4 2.2
H 3.0 -0.7 2.4
H 1.8 -0.8 3.7
H 2.4 0.8 3.2
H -0.3 -1.1 -3.6
H -1.7 -1.8 -2.7
H 1.5 -2.5 -0.9
H 1.1 -2.6 -2.5

Changing bonds at start, saddle and product (Å; atoms numbered as listed): C4-H17 1.08, 1.39, 2.65; C10-H17 2.68, 1.40, 1.08